Computed barriers for different R in [R]CC(=O)CCO (electronic energies, gas phase; products apart; closed-shell steps only; lowest routes found; ±2 kJ/mol)

R = trifluoromethoxy: O=C(CCO)COC(F)(F)F → COC(F)(F)F.O=C1CCO1

barrier relative to R = H, reaction energy (kJ/mol)
trifluoromethoxy: -7, 49
carboxymethyl: 15, 59
dimethylamino: 9, 60
methylthio: -7, 52
methoxymethyl: 14, 59
ethyl: -3, 61
cyanomethyl: -4, 57
hydroxy: 3, 74
chloro: -17, 49
bromo: -19, 50
H: 0, 51
dihydroxyboryl: 2, 71
dimethylphosphino: -15, 51
(R = H: 363 kJ/mol)